Calculated relative energies of isomers, kcal/mol (electronic energies, gas phase; best shapes found; from a machine-learned potential, ±0.5 kcal/mol)

[C-]#[N+]/C(C=O)=C/F < O=C=C1N=CC1F < O=C(F)C1=CC=N1 < O=C=C=N/C=C/F < O=CC1=C(F)C=N1
0, 14, 20, 21, 37

C/N=C(/CN)COC < CN/C(=C/N)COC < CNC1(COC)CN1
0, 1, 12